Computed reactions, easiest found (gas phase, no zero-point energy; machine-learned potential, ±0.8 kcal/mol)

Reactions of C[BH2-][NH+]=C=NCc1cccs1
→ C=C1SC=CC1[NH+]([BH2-]C)C#N: Ea = 32.7 kcal/mol, reaction energy 16.9 kcal/mol  ([3,3] sigmatropic shift)
→ C[BH2-]N[C]/[NH+]=C\c1cccs1: Ea = 78.7 kcal/mol, reaction energy 23.0 kcal/mol  ([1,2] hydrogen shift)
→ C[BH2-]NC#[N+]C=C=C/C=C\S: Ea = 100.7 kcal/mol, reaction energy 50.2 kcal/mol